Computed activation energies (gas phase, no zero-point energy; relative to separate molecules; machine-learned potential)

Reactant: CC(C)CC(=O)Cl.CN
Product: CNC(=O)CC(C)C.Cl
Barrier: 4.6 ± 0.6 kcal/mol

Reactant: CC(C)CC(=O)Cl.CN
Product: CNC(O)(Cl)CC(C)C
Barrier: 28.1 ± 0.6 kcal/mol

Reactant: CC(C)CC(=O)Cl.CN
Product: CC(C)CC(=O)CN.Cl
Barrier: 51.0 ± 0.6 kcal/mol

Reactant: N#CCCC(=O)Cl
Product: Cl.N#CCC=C=O
Barrier: 51.1 ± 0.5 kcal/mol

Reactant: N#CCCC(=O)Cl
Product: N#CC/C=C(/O)Cl
Barrier: 76.3 ± 0.5 kcal/mol

Reactant: N#CCCC(=O)Cl
Product: N#CC/C=C(\O)Cl
Barrier: 80.0 ± 0.5 kcal/mol

Reactant: N#CCCC(=O)Cl
Product: N#CCCCl.[C-]#[O+]
Barrier: 86.0 ± 0.5 kcal/mol

Reactant: N#CCCC(=O)Cl
Product: N#CCC(=O)CCl
Barrier: 86.0 ± 0.5 kcal/mol

Reactant: N#CCCC(=O)Cl
Product: N=C=CCC(=O)Cl
Barrier: 93.6 ± 0.5 kcal/mol

Reactant: N#CCCC(=O)Cl
Product: N=C1CC1C(=O)Cl
Barrier: 95.5 ± 0.5 kcal/mol

Reactant: N#CCCC(=O)Cl
Product: C=C=O.N#CCCl
Barrier: 98.8 ± 0.5 kcal/mol

Reactant: CC1=C(N)CCNN1C
Product: C=C(N)/C(C)=N/C.C=N
Barrier: 38.3 ± 0.6 kcal/mol

Reactant: CC1=C(N)CCNN1C
Product: CC1=C(N)[CH-]CN[NH+]1C
Barrier: 55.6 ± 0.7 kcal/mol

Reactant: CC1=C(N)CCNN1C
Product: CC1=C(N)C[CH-]N[NH+]1C
Barrier: 72.4 ± 0.6 kcal/mol

Reactant: CC(=N)CCCl.OC1=C(Cl)N(O)O1
Product: CC(=[NH2+])CCCl.[O-]C1=C(Cl)N(O)O1
Barrier: 0.9 ± 0.9 kcal/mol

Reactant: CCN1[C@@H](F)C[C@@H]1Br
Product: Br.CCN1C=CC1F
Barrier: 37.8 ± 0.6 kcal/mol

Reactant: CCN1[C@@H](F)C[C@@H]1Br
Product: CC/N=C/CC(F)Br
Barrier: 43.4 ± 0.6 kcal/mol

Reactant: CCN1[C@@H](F)C[C@@H]1Br
Product: CCN1C=CC1Br.F
Barrier: 50.7 ± 0.6 kcal/mol

Reactant: CCN1[C@@H](F)C[C@@H]1Br
Product: C=CBr.CC/N=C/F
Barrier: 68.1 ± 2.1 kcal/mol

Reactant: CCN1[C@@H](F)C[C@@H]1Br
Product: C=C.F[C@H]1C[C@H](Br)N1
Barrier: 86.0 ± 0.6 kcal/mol

Reactant: C=CCC(=O)Cl.C=CN(C)C
Product: CC(C/C=C/C(=O)Cl)N(C)C
Barrier: 23.3 ± 0.8 kcal/mol

Reactant: C=CCC(=O)Cl.C=CN(C)C
Product: CN(C)CCC/C=C\C(=O)Cl
Barrier: 37.0 ± 0.8 kcal/mol

Reactant: C=CCC(=O)Cl.C=CN(C)C
Product: C=C/C=C(/Cl)OCCN(C)C
Barrier: 48.6 ± 0.8 kcal/mol

Reactant: C=CCC(=O)Cl.C=CN(C)C
Product: CC(/C=C\CC(=O)Cl)N(C)C
Barrier: 69.5 ± 0.8 kcal/mol

Reactant: C=CCCC(=O)Cl.Cl
Product: C=CCCC(O)(Cl)Cl
Barrier: 35.7 ± 0.6 kcal/mol

Reactant: C=CCCC(=O)Cl.Cl
Product: CC(Cl)CCC(=O)Cl
Barrier: 37.7 ± 0.6 kcal/mol

Reactant: C=CCCC(=O)Cl.Cl
Product: O=C(Cl)CCCCCl
Barrier: 41.6 ± 0.6 kcal/mol

Reactant: N.Nc1ccc(CC(=O)Cl)cc1
Product: Cl.NC(=O)Cc1ccc(N)cc1
Barrier: 10.7 ± 0.8 kcal/mol

Reactant: N.Nc1ccc(CC(=O)Cl)cc1
Product: NC1=CC=C(CC(=O)Cl)C(N)C1
Barrier: 66.3 ± 0.8 kcal/mol

Reactant: N.Nc1ccc(CC(=O)Cl)cc1
Product: NC1=CC=C(CC(=O)Cl)CC1N
Barrier: 70.6 ± 0.9 kcal/mol

Reactant: N.Nc1ccc(CC(=O)Cl)cc1
Product: NC1(N)C=CC(CC(=O)Cl)=CC1
Barrier: 70.9 ± 0.8 kcal/mol

Reactant: N.Nc1ccc(CC(=O)Cl)cc1
Product: Cc1ccc(N)cc1.NC(=O)Cl
Barrier: 71.7 ± 0.8 kcal/mol